Calculated reactions, lowest barriers found (electronic energies, gas phase; reactants and products apart; machine-learned potential, ±0.7 kcal/mol)

reaction, reaction energy, barrier (kcal/mol)
C#CCSCO.C=C=C=CF >> OCSCC1=CCC#CC1F  -33.6  30.3
C#CCSCO.C=C=C=CF >> C=C(C#CF)/C=C/CSCO  -36.6  35.7
C=C(C)/C(=C\C)C(=N)OC >> COC(=N)C1=C(C)CC1C  2.5  44.8
C=C(C)/C(=C\C)C(=N)OC >> C=C(C)C(=C=N)CC.C=O  29.3  65.3
C=C(C)/C(=C\C)C(=N)OC >> C/C=C1/C(OC)=NCC1C  -14.9  90.6